Calculated reactions, lowest barriers found (electronic energies, gas phase; reactants and products apart; closed-shell steps only)

{"reactant": "C=NOCO.ClC12OC=C1S2", "reactions_ev": [{"product": "C=NOCOC1OC(Cl)=C1S", "barrier": 0.18, "reaction_energy": -3.23, "error": 0.03}]}

* * *

{"reactant": "C/C(F)=C1\\N=CC(N)N1", "reactions_ev": [{"product": "CC(F)=C1N=CC=N1.N", "barrier": 2.28, "reaction_energy": 0.21, "error": 0.03, "type": "loss of ammonia"}, {"product": "CC(F)C(=N)/N=C\\C=N", "barrier": 2.66, "reaction_energy": 0.44, "error": 0.03}]}

* * *

{"reactant": "C1CSSC1", "reactions_ev": [{"product": "CC1CS1=S", "barrier": 3.0, "reaction_energy": 1.1, "error": 0.02}, {"product": "S=CCCS", "barrier": 3.24, "reaction_energy": 0.87, "error": 0.09}]}

* * *

{"reactant": "CB[C@]1(C)C[C@@H]1PCl", "reactions_ev": [{"product": "C=C(C)C(BC)PCl", "barrier": 1.55, "reaction_energy": -0.21, "error": 0.03}, {"product": "CBC(C)C/C=P/Cl", "barrier": 1.93, "reaction_energy": -0.14, "error": 0.03}, {"product": "CB=C(C)C(C)PCl", "barrier": 1.94, "reaction_energy": 0.59, "error": 0.03}, {"product": "CBC(C)(C)/C=P\\Cl", "barrier": 2.77, "reaction_energy": -0.31, "error": 0.02}, {"product": "C=C(BC)CCPCl", "barrier": 2.92, "reaction_energy": -0.17, "error": 0.09}, {"product": "CBC1(C)CC1=P.Cl", "barrier": 3.01, "reaction_energy": 1.78, "error": 0.02, "type": "loss of hydrogen chloride"}]}

* * *

{"reactant": "CC1=C=C(F)ONC1", "reactions_ev": [{"product": "C=N.CC#CC(=O)F", "barrier": 0.21, "reaction_energy": -2.12, "error": 0.03, "type": "retro-[4+2] cycloaddition"}]}

* * *

{"reactant": "C=C(N)C1=C[C@H](CS)[C@H](C)C1", "reactions_ev": [{"product": "CC(=N)C1=C[C@H](CS)[C@H](C)C1", "barrier": 2.79, "reaction_energy": -0.16, "error": 0.03, "type": "[1,3] hydrogen shift"}]}

* * *

{"reactant": "CC1(N=N)SC1=O.COn1oc(=O)oosc1=O", "reactions_ev": [{"product": "CON1OC(=O)OOS[C@]1(O)/N=N\\[C@@]1(C)SC1=O", "barrier": 1.55, "reaction_energy": 0.31, "error": 0.06, "type": "addition"}, {"product": "CON(OC(=O)/N=N\\C1(C)SC1=O)C(=O)SOO", "barrier": 1.7, "reaction_energy": -0.45, "error": 0.06}]}

* * *

{"reactant": "CN(C)NC#N.O=C=C=C=O", "reactions_ev": [{"product": "CN(C)N=C=NC(=O)C=C=O", "barrier": 1.39, "reaction_energy": -0.58, "error": 0.03, "type": "addition"}, {"product": "CN(C)C(=O)C(=C=O)N=C=N", "barrier": 1.83, "reaction_energy": -1.6, "error": 0.04}, {"product": "CN(C)N(C#N)C(=O)C=C=O", "barrier": 1.85, "reaction_energy": -1.01, "error": 0.03, "type": "addition"}, {"product": "CN(C)N=C=NC(O)=C=C=O", "barrier": 2.07, "reaction_energy": 0.5, "error": 0.03, "type": "addition"}, {"product": "CN(C)Nc1nc(=O)c#co1", "barrier": 2.18, "reaction_energy": 1.95, "error": 0.04, "type": "[4+2] cycloaddition"}, {"product": "CN(C)N=C=NC(=C=O)C=O", "barrier": 2.69, "reaction_energy": 0.18, "error": 0.03, "type": "addition"}]}

* * *

{"reactant": "CCSC=O", "reactions_ev": [{"product": "C=C.OC=S", "barrier": 2.44, "reaction_energy": 1.28, "error": 0.02, "type": "loss of ethylene"}, {"product": "CCOC=S", "barrier": 2.53, "reaction_energy": 0.45, "error": 0.02, "type": "[1,3] shift of a group"}, {"product": "CCS.[C-]#[O+]", "barrier": 2.64, "reaction_energy": 0.32, "error": 0.02, "type": "loss of carbon monoxide"}, {"product": "C=C.O=CS", "barrier": 3.27, "reaction_energy": 1.24, "error": 0.02, "type": "loss of ethylene"}, {"product": "CC.O=C=S", "barrier": 3.57, "reaction_energy": -0.48, "error": 0.09, "type": "loss of ethane"}]}

* * *

{"reactant": "C#C/C(Cl)=C/C.C/C(Cl)=C(/C)Cl", "reactions_ev": [{"product": "C=C(Cl)C(C)(Cl)C(=C)/C(Cl)=C/C", "barrier": 1.53, "reaction_energy": -1.39, "error": 0.04, "type": "addition"}, {"product": "C#C[C@](Cl)(CC)[C@@](C)(Cl)C(=C)Cl", "barrier": 1.72, "reaction_energy": -0.55, "error": 0.04, "type": "addition"}, {"product": "C#C[C@](Cl)(CC)[C@](C)(Cl)C(=C)Cl", "barrier": 1.73, "reaction_energy": -0.54, "error": 0.04, "type": "addition"}]}

* * *

{"reactant": "C=C=CC#CF.N=C1SOC1O", "reactions_ev": [{"product": "C=C1C=C=C(F)S[C@]2(N1)O[C@H]2O", "barrier": 0.49, "reaction_energy": -2.46, "error": 0.04}, {"product": "C=C1C=C=C(F)N[C@]12SO[C@H]2O", "barrier": 0.88, "reaction_energy": -1.81, "error": 0.04, "type": "[4+2] cycloaddition"}, {"product": "C=C=C/C=C(\\F)OC1OSC1=N", "barrier": 2.04, "reaction_energy": -2.07, "error": 0.04, "type": "addition"}]}

* * *

{"reactant": "CC/C(C)=C1\\NC1NCl", "reactions_ev": [{"product": "CC/C(C)=C(/Cl)NC=N", "barrier": 2.16, "reaction_energy": -2.27, "error": 0.03}, {"product": "CCC(C)(Cl)C(=N)C=N", "barrier": 2.17, "reaction_energy": -2.32, "error": 0.09}]}